Lowest calculated barriers found (gas phase, electronic energies; products apart; from a machine-learned potential, ±0.7 kcal/mol)

# COC(C)(CCO)/N=C/Cl
* C/C(CCO)=N\CCl.C=O, barrier 45.9 kcal/mol, energy change 14.9 kcal/mol  (loss of formaldehyde)
* C/C(CCO)=N/CCl.C=O, barrier 50.0 kcal/mol, energy change 13.4 kcal/mol  (loss of formaldehyde)
* CO[C@@]1(C)CCO[C@H](Cl)N1, barrier 54.5 kcal/mol, energy change -14.3 kcal/mol
* CO[C@@]1(C)CCO[C@@H](Cl)N1, barrier 55.8 kcal/mol, energy change -10.4 kcal/mol
* COC(Cl)/N=C(/C)CCO, barrier 56.4 kcal/mol, energy change -2.4 kcal/mol  ([1,3] shift of a group)
* CC(=C\CO)/N=C/Cl.CO, barrier 61.4 kcal/mol, energy change 18.8 kcal/mol  (loss of methanol)
* C=CC(C)(/N=C/Cl)OC.O, barrier 69.9 kcal/mol, energy change 13.1 kcal/mol  (loss of water)
* C=C(CCO)/N=C/Cl.CO, barrier 70.3 kcal/mol, energy change 18.8 kcal/mol  (loss of methanol)
* C=O.COC(C)(C)/N=C/Cl, barrier 93.9 kcal/mol, energy change 17.2 kcal/mol  (loss of formaldehyde)